Loss of ethane: 10 computed examples (gas phase, electronic energies; products apart; closed-shell steps only; from a machine-learned potential)

(barrier, reaction energy; kJ/mol)
- CC[SiH2]/C(C)=C\O → CC.CC(=[SiH2])C=O: 210 ± 2, 150 ± 2
- CC/C=C(/CC)C(O)CC → C/C=C/C(=C/O)CC.CC: 314 ± 2, 61 ± 2
- CCC(S)(S)CC → CC.CCC(=S)S: 318 ± 2, 52 ± 2
- CC[C@]1(S)CC[C@@H](C)[C@H]1C → CC.C[C@H]1C(=S)CC[C@H]1C: 328 ± 3, 65 ± 3
- CC/C=C(/CC)C(O)CC → CC.CC/C=C(\C=O)CC: 368 ± 2, 38 ± 2
- C#C[C@H](C)[C@@H](O)CC → C#CC(C)C=O.CC: 375 ± 1, 66 ± 1
- C=C1CNC(CC)N1C → C=C1CN=CN1C.CC: 376 ± 3, 37 ± 3
- CC[C@]1(O)/C(=C\F)C[C@@H]1C → CC.CC1C/C(=C/F)C1=O: 379 ± 3, 46 ± 3
- CCO/C(Cl)=C(/O)CC → CC.CCOC(Cl)=C=O: 405 ± 3, 142 ± 3
- CC[C@H]1NCS[C@@H]1SC → CC.CSC1C=NCS1: 437 ± 3, 72 ± 3